Calculated reaction energies (gas phase, electronic energies; products apart; ±0.6 kcal/mol)

reactant: C[C@@:1]1([F:2])[CH2:3][C@:4]1(O)CN
product: C[C:1](=[CH2:3])[C:4](O)(CN)[F:2]
bonds: broken C1-F2, C3-C4; formed F2-C4
reaction energy: -17.9 kcal/mol

reactant: C[C@@]1(F)[CH2:1][C@@:2]1(CN)[OH:3]
product: CC(F)([CH3:1])[C:2](CN)=[O:3]
bonds: broken C1-C2, O3-H4; formed C1-H4
reaction energy: -23.0 kcal/mol

reactant: NC[C@@]1(O)C[C@@:2]1([CH3:1])[F:3]
product: NCC1(O)C[C:2]1=[CH2:1].[FH:3]
bonds: broken C1-H4, C2-F3; formed F3-H4
reaction energy: 26.1 kcal/mol

reactant: C[C@@:1]1(F)[CH2:2][C@:3]1(O)CN
product: C/[C:1](F)=[CH:2]\[CH:3](O)CN
bonds: broken C1-C3, C2-H4; formed C3-H4
reaction energy: -6.7 kcal/mol

reactant: C[C@@]1(F)[CH2:1][C@@:2]1(CN)[OH:3]
product: CC1(F)[CH:1]=[C:2]1CN.[OH2:3]
bonds: broken C1-H4, C2-O3; formed O3-H4
reaction energy: 32.2 kcal/mol

reactant: C[C@@]1(F)C[C@:1]1([OH:2])[CH2:3]N
product: CC1(F)C[C:1]1=[O:2].N[CH3:3]
bonds: broken C1-C3, O2-H4; formed C3-H4
reaction energy: 35.3 kcal/mol